Computed reactions and their energies (electronic energies, gas phase; relative to separate molecules; products apart, ions in contact; from a machine-learned potential, ±3 kJ/mol)

reaction, reaction energy (kJ/mol)
C=NSN.S=C(Br)C1CP1>>NSNCS/C(Br)=C1/CP1  -34
C=NSN.S=C(Br)C1CP1>>C=NSNS[C@H](Br)[C@@H]1CP1  -32
CS/C=N/OC(N)=C=C=O>>CSC#N.NC(=O)C=C=O  -202
CS/C=N/OC(N)=C=C=O>>CS/C=N/C(=C=O)C(N)=O  -227
CS/C=N/OC(N)=C=C=O>>CS/C=N/OC(=N)C=C=O  -39
CS/C=N/OC(N)=C=C=O>>CSC(N=O)C(=O)C#CN  131
C=C(C(N)O)C(C)(C)OCO>>C=C(C=O)C(C)(C)OCO.N  29
C=C(C(N)O)C(C)(C)OCO>>C=C(C(N)O)C(C)(C)O.C=O  58
C=C(C(N)O)C(C)(C)OCO>>C=C(C=N)C(C)(C)OCO.O  45
C=C(C(N)O)C(C)(C)OCO>>CC(C)(OCO)[C@]1(C)O[C@H]1N  21
C=C(N)C(=O)S.CCC(C)C#N>>C=C(N)C(O)(S)N=C=C(C)CC  112
C=C(N)C(=O)S.CCC(C)C#N>>CCC(C)=C=NCC(N)C(=O)S  56
C=C(N)C(=O)S.CCC(C)C#N>>C=C(NC(=N)C(C)CC)C(=O)S  -23
C=C(N)C(=O)S.C=NCC(C)=S>>C=NCC(C)(S)NC(=C)C(=O)S  -64
C=C(N)C(=O)S.C=NCC(C)=S>>C=NCC(=C)SCC(N)C(=O)S  -57
C=C(N)C(=O)S.C=NCC(C)=S>>C=C(N)C(O)(S)C/N=C/C(C)=S  -55
C=C(N)C(=O)S.C=NCC(C)=S>>C=C(N)C(S)OC/N=C/C(C)=S  -5
CC1BSCO1.C[Si](C)(C)C#N>>CC1OCSBN=C1[Si](C)(C)C  -24
CC1=C(O)C1F.CC1NC=C1S>>C[C@H]1N[C@H]([C@]2(C)C(=O)[C@@H]2F)[C@H]1S  -139
CC1=C(O)C1F.CC1NC=C1S>>C[C@H]1N=C[C@]1(S)[C@]1(C)[C@@H](O)[C@@H]1F  -166
C/[N+](=C\CF)C(C)(C)C>>C/[NH+]=C\CF.C=C(C)C  73
C/[N+](=C\CF)C(C)(C)C>>CC(C)=[N+](C)C(C)CF  -51
C/[N+](=C\CF)C(C)(C)C>>C=C=[N+](C)C(C)(C)C.F  58
C/[N+](=C\CF)C(C)(C)C>>C.CC(C)=[N+](C)/C=C\F  52
C/[N+](=C\CF)C(C)(C)C>>C.C=[N+]1C(CF)C1(C)C  149